Isomers by computed energy, kcal/mol (electronic energies, gas phase; best shapes found; machine-learned potential, ±0.5 kcal/mol)

isomer,energy
CSC(N)C(=O)S,0
CSC(N)C(O)=S,4
CS[C@H]1N[C@@]1(O)S,31
C[SH+][CH-]NC(O)=S,46

---

isomer,energy
C[C@@H]1O[C@@H](O)[C@](F)(Cl)O1,0
C[C@@H]1O[C@H](O)[C@](F)(Cl)O1,0
C[C@H](O)O[C@@](F)(Cl)C=O,9

---

isomer,energy
CO/C=C/C[SiH2]Br,0
CO/C=C\C([SiH3])Br,35
CO/C=C(\Br)C[SiH3],36
COCC1(Br)C[SiH2]1,47

---

isomer,energy
CO/C(C)=C/C(=O)F,0
C=C(/C=C(\O)F)OC,22
COC1(C)C=C(F)O1,40
COC(C)=C=C(O)F,44

---

isomer,energy
CN(O)C(=O)CO,0
CN(O)/C(O)=C\O,27
C[NH+](O)/C([O-])=C/O,35
C[NH+](O)C1([O-])CO1,45

---

isomer,energy
C/C=C(/C)C(N)F,0
C/C(=C\F)C(C)N,7
C[C@H]1[C@H](N)[C@@]1(C)F,13